Calculated reactions, lowest barriers found (electronic energies, gas phase; relative to separate molecules; products in contact; from a machine-learned potential, ±4 kJ/mol)

product, barrier, reaction energy (kJ/mol)

**FC(F)(F)Oc1ccc[nH]1.NN**
FC(F)(F)Oc1ccc[n-]1.N[NH3+]	99	72
NNC1(OC(F)(F)F)C=CCN1	250	-20